Calculated reactions, lowest barriers found (electronic energies, gas phase; reactants and products apart; closed-shell steps only)

reaction, barrier, reaction energy (kcal/mol)
CNNC(N)CN -> CN/N=C/CN.N | 55.2 ± 0.5 | 6.8 ± 0.5
CNNC(N)CN -> CN/N=C\CN.N | 57.7 ± 0.5 | 6.5 ± 0.5
CNNC(N)CN -> CNN[C-](N)C[NH3+] | 73.6 ± 0.5 | 69.9 ± 0.5
C=CCC(O)=C=N -> C[C@H]1C[C@@]1(O)C#N | 28.9 ± 0.5 | -24.8 ± 0.5
C=CCC(O)=C=N -> CC1CC(=O)C1=N | 36.3 ± 0.5 | -25.2 ± 0.5
C=CCC(O)=C=N -> N=C1C[C@H]2C[C@@]12O | 40.6 ± 2.1 | -4.9 ± 0.5
C=CCC(O)=C=N -> C=CCC1(O)C=N1 | 63.7 ± 0.5 | 5.8 ± 0.5
CSC1=NCC1(C)C -> C=NC(SC)=C(C)C | 40.1 ± 0.6 | 2.4 ± 0.6
CSC1=NCC1(C)C -> CN1CC(C)(C)C1=S | 61.8 ± 0.6 | -12.1 ± 0.6
C/C(F)=C1\OCN1C -> C=[N+](C)/C([O-])=C(/C)F | 30.3 ± 0.6 | 1.5 ± 0.6
C/C(F)=C1\OCN1C -> C/N=C1/OCC1(C)F | 51.8 ± 2.1 | -19.7 ± 0.6
C/C(F)=C1\OCN1C -> C=NC.CC(F)=C=O | 65.3 ± 0.6 | 14.4 ± 0.6
C/C(F)=C1\OCN1C -> C=C=C1OCN1C.F | 72.8 ± 0.6 | 27.5 ± 0.6
C/C(F)=C1\OCN1C -> CC1=C(F)N(C)CO1 | 96.7 ± 0.6 | -15.4 ± 0.6
CC(O)/C(C=O)=N\CCC#N -> C=C=N[C@](C=O)(N=C)[C@H](C)O | 51.9 ± 0.8 | 32.4 ± 0.8
CC(O)/C(C=O)=N\CCC#N -> C=O.CC=O.[C-]#[N+]CCC#N | 85.8 ± 0.8 | 45.8 ± 0.8
CN[C@](O)(C(=O)F)[C@@H](C)O -> CC(O)C(=O)C(=O)F.CN | 36.8 ± 0.7 | 19.9 ± 0.7
CN[C@](O)(C(=O)F)[C@@H](C)O -> CN[C@]1(O)C(=O)O[C@@H]1C.F | 50.1 ± 0.7 | 16.9 ± 0.7
CN[C@](O)(C(=O)F)[C@@H](C)O -> CN[C@@]1(O)[C@@H](C)O[C@]1(O)F | 59.0 ± 0.8 | 14.5 ± 0.7
CN[C@](O)(C(=O)F)[C@@H](C)O -> C/N=C(\C(=O)F)C(C)O.O | 63.0 ± 0.7 | 14.4 ± 0.7
CN[C@](O)(C(=O)F)[C@@H](C)O -> C=N.CC(O)/C(O)=C(\O)F | 69.5 ± 0.7 | 45.3 ± 0.7
C/N=C(\F)CF.ON1[SiH2]C1S -> C/N=C(/CF)ON1[SiH2]C1S.F | 35.4 ± 0.8 | -2.7 ± 0.8
C=C(C)/N=C/CS -> CC1=NC(CS)C1 | 37.3 ± 0.5 | 2.1 ± 0.5
C=C(C)/N=C/CS -> CC(C)=NC1CS1 | 39.3 ± 0.5 | -2.5 ± 0.5
C=C(C)/N=C/CS -> CC(C)=N/C=C\S | 62.5 ± 0.5 | -5.0 ± 0.5
C=C(C)/N=C/CS -> C=C(C)N/C=C/S | 65.6 ± 0.5 | 1.6 ± 0.5